Calculated relative energies of isomers, kcal/mol (electronic energies, gas phase; best shapes found; from a machine-learned potential, ±0.6 kcal/mol)

[N-]=[N+]=NCC(=O)CC=O < [N-]=[N+]=NCC(=O)/C=C/O < N=N/N=C/C(=O)CC=O < C=N/N=N\C(=O)CC=O < N=N/N=C\C(=O)CC=O
0.0, 2.7, 12.1, 15.1, 16.0

---

C#CC1=C(C)/C(=N\N)OC1 < C=C=C1CO/C(=N/N)C1=C < C=C=C1COC(N=N)=C1C < C=C=C1CO[C@]2(N=N)C[C@H]12
0.0, 5.7, 7.1, 25.8

---

COC1CCCCC1=O < COC1=C(O)CCCC1 < CCCCC(=C=O)OC
0.0, 6.3, 33.9

---

O=C(CCl)COO < OC1(CCl)COO1 < OO/C=C(/O)CCl < OOC/C(O)=C\Cl
0.0, 8.7, 10.4, 11.3